Computed reactions and their energies (electronic energies, gas phase; reactants and products apart; closed-shell steps only; ±0.7 kcal/mol)

reactant: C1=NPCCC1.C=N/N=C(\N)Cl
product: C=NN(C(N)Cl)P1CCCC=N1
reaction energy: -18.2 kcal/mol

reactant: CN(SC(=O)F)/C(N)=C\Cl
product: CN([S-])C(=[NH2+])C(Cl)C(=O)F
reaction energy: -3.6 kcal/mol

reactant: CN(SC(=O)F)/C(N)=C\Cl
product: C/N=C(/N)C(Cl)OC(F)=S
reaction energy: 3.2 kcal/mol

reactant: CN(SC(=O)F)/C(N)=C\Cl
product: C[NH+](SC(=O)F)/C([NH-])=C\Cl
reaction energy: 47.0 kcal/mol

reactant: FC(F)[SiH2]Cl.[CH2-][S+](C)C
product: CSCCl.C[SiH2]C(F)F
reaction energy: -26.8 kcal/mol

reactant: C/C=C(\CS)C(CC)CN
product: CC[C@@H](CN)[C@@]1(CC)CS1
reaction energy: -3.7 kcal/mol

reactant: C/C=C(\CS)C(CC)CN
product: CC[C@@]1(CS)CC[C@@H]1CN
reaction energy: 3.7 kcal/mol

reactant: C/C=C(\CS)C(CC)CN
product: C/C=C(\CS)CCN.C=C
reaction energy: 24.8 kcal/mol